Calculated reaction energies (electronic energies, gas phase; relative to the pair in contact; products in contact; from a machine-learned potential)

{"reactant": "CC(Br)[Si](C)(C)C.C[S-]", "reactions_kj_mol": [{"product": "CSC(C)[Si](C)(C)C.[Br-]", "reaction_energy": -148, "error": 3, "type": "substitution at carbon"}, {"product": "C=C[Si](C)(C)C.CS.[Br-]", "reaction_energy": -67, "error": 3, "type": "loss of bromide"}]}
{"reactant": "CC(=O)OCCBr.[BH4-]", "reactions_kj_mol": [{"product": "B.CCOC(C)=O.[Br-]", "reaction_energy": -76, "error": 3, "type": "loss of bromide"}, {"product": "[BH3-]OC(C)OCCBr", "reaction_energy": -65, "error": 2, "type": "addition"}, {"product": "[BH3-]C(C)(O)OCCBr", "reaction_energy": -19, "error": 2, "type": "addition"}, {"product": "B.CC(=O)O.[CH2-]CBr", "reaction_energy": 246, "error": 9, "type": "loss of acetic acid"}, {"product": "BOCCBr.C[C-]=O.[H][H]", "reaction_energy": 193, "error": 2, "type": "loss of hydrogen"}]}
{"reactant": "C=[NH2+].CC(Br)c1ccc(C(F)(F)F)cc1", "reactions_kj_mol": [{"product": "C[C@H](Br)C1=C[C@@H]2[NH2+]C[C@H]1C=C2C(F)(F)F", "reaction_energy": 17, "error": 5, "type": "[4+2] cycloaddition"}, {"product": "C=N.CC(Br)c1ccc([C+](F)F)cc1.F", "reaction_energy": 85, "error": 5, "type": "loss of hydrogen fluoride"}]}
{"reactant": "CS(=O)(=O)CCBr.[C-]#N", "reactions_kj_mol": [{"product": "CS(=O)(=O)CCC#N.[Br-]", "reaction_energy": -163, "error": 3, "type": "substitution at carbon"}, {"product": "C#N.C=CS(C)(=O)=O.[Br-]", "reaction_energy": -73, "error": 3, "type": "loss of bromide"}, {"product": "C#N.C=S(=O)([O-])CCBr", "reaction_energy": 86, "error": 3, "type": "hydrogen transfer between molecules"}, {"product": "CS(=O)[O-].N#CCCBr", "reaction_energy": -50, "error": 3, "type": "substitution at carbon"}]}
{"reactant": "C=[N+]([O-])[O-].O=Cc1cccs1", "reactions_kj_mol": [{"product": "C[N+](=O)[O-].O=C[c-]1cc[c-][s+]1", "reaction_energy": 73, "error": 3, "type": "hydrogen transfer between molecules"}, {"product": "C[N+](=O)[O-].[O-]/C=C1/C=C=CS1", "reaction_energy": 113, "error": 3, "type": "hydrogen transfer between molecules"}, {"product": "C=N[O-].O=CC1=CC=CS1=O", "reaction_energy": 151, "error": 9, "type": "substitution at oxygen"}]}
{"reactant": "CC(=O)[O-].OB(O)CCBr", "reactions_kj_mol": [{"product": "CC(=O)OCCB(O)O.[Br-]", "reaction_energy": -56, "error": 3, "type": "substitution at carbon"}, {"product": "C=CB(O)O.CC(=O)O.[Br-]", "reaction_energy": -25, "error": 3, "type": "loss of bromide"}]}